Isomers by computed energy, kcal/mol (gas phase, electronic energies; best shapes found)

CCO/C(=C/O)C(C)=O  0.0
CCO/C(C=O)=C(\C)O  0.9 ± 0.4
C=C(O)/C(=C\O)OCC  17.5 ± 0.4

CP(C)CC(CC(=O)O)N=C=O  0.0
CP(C)[C@H]1C(=O)N[C@@H]1CC(=O)O  3.5 ± 0.8
CP(C)[C@H]1C(O)=N[C@@H]1CC(=O)O  21.4 ± 0.8
CP(C)[C@H]1C(=O)N[C@@H]1C=C(O)O  29.8 ± 0.8
CP(C)C1=C(O)NC1CC(=O)O  31.7 ± 0.8

O=C1NC/C1=C\CO  0.0
O=C1NC[C@H]1[C@@H]1CO1  7.4 ± 0.6
OC1=NC[C@H]1[C@@H]1CO1  24.2 ± 0.6
NCC(=C=O)C1CO1  24.2 ± 0.6

C=C/C(=C/O)C(C)(C)C(=N)N  0.0
C=C/C(COC)=C(\C)C(=N)N  13.0 ± 0.8
C=C/C(=C/OC)C(C)=C(N)N  17.2 ± 0.8